Isomers by computed energy, kcal/mol (gas phase, no zero-point energy; best shapes found; from a machine-learned potential, ±0.5 kcal/mol)

isomer,energy
C=C=C/C=C(\C)C=C,0
C=C=C/C=C(/C)C=C,1
C=CC1(C)C=CC1=C,3
C[C@]12C=C[C@@]1(C)C=C2,12
C=C[C@@]12C[C@@H]1C=C2C,17
C[C@@]12C3=C[C@@H]1[C@@H]2CC3,30

isomer,energy
C=C1N=CCC1C,0
C=C1N[C@H]2C[C@@H]1C2,23
C1[C@@H]2[C@H]3C[C@H](C3)N12,43

isomer,energy
O=C(Cc1cccs1)CC(O)S,0
O=C1C[C@@H](O)S[C@@H]2C=CS[C@H]2C1,6
O/C(=C/c1cccs1)CC(O)S,10

isomer,energy
CC(=O)[C@@H](C)[C@@H](C)Cl,0
C/C(O)=C(\C)C(C)Cl,10
C=C(O)[C@@H](C)[C@@H](C)Cl,11